Calculated relative energies of isomers, kJ/mol (electronic energies, gas phase; best shapes found; from a machine-learned potential, ±1.4 kJ/mol)

| isomer | energy |
|---|---|
| C=C/C=C/C(=O)S | 0 |
| C=C/C=C/C(O)=S | 2 |
| C/C=C\C1SC1=O | 47 |
| O/C(S)=C\C1C=C1 | 224 |

---

| isomer | energy |
|---|---|
| CC[C@@H]1COC[C@H]1C | 0 |
| C=C(C)C(CC)CO | 31 |
| C=C(CC)C(C)CO | 33 |

---

| isomer | energy |
|---|---|
| C=C/C=C(\C=O)OC | 0 |
| COC1=COCC=C1 | 17 |
| C/C=C\C1(C=O)CO1 | 32 |
| COC1(C=O)C=CC1 | 64 |
| C=C=C/C(=C\O)OC | 99 |

---

| isomer | energy |
|---|---|
| C/N=C1\CC1C(N)=O | 0 |
| C=C(NC)C1OC1=N | 84 |
| C=C1[C@@H]2O[C@]2(N)N1C | 137 |